Easiest reactions found, calculated (gas phase, electronic energies; products apart; machine-learned potential, ±0.02 eV)

Reactant: C=NC(=O)C(N)CO
Product: C=N/C(O)=C\N.C=O
Barrier: 1.71 eV
Reaction energy: 1.42 eV

Reactant: C=NC(=O)C(N)CO
Product: CN=C=O.N=CCO
Barrier: 2.20 eV
Reaction energy: 0.24 eV

Reactant: C=NC(=O)C(N)CO
Product: C/N=C1/OC1N.C=O
Barrier: 3.70 eV
Reaction energy: 2.01 eV

Reactant: C=NC(=O)C(N)CO
Product: C=NC(=O)C=N.CO
Barrier: 4.82 eV
Reaction energy: 1.17 eV